Easiest reactions found, calculated (gas phase, no zero-point energy; relative to separate molecules; products apart, ions in contact; closed-shell steps only)

Reactant: FCCCl.O
Product: Cl.OCCF
Reaction energy: 21 ± 1 kJ/mol
Barrier: 247 ± 2 kJ/mol

---

Reactant: CCCl.FB(F)F
Product: CCF.FB(F)Cl
Reaction energy: 87 ± 2 kJ/mol
Barrier: 225 ± 2 kJ/mol

Reactant: CCCl.FB(F)F
Product: F.FB(F)CCCl
Reaction energy: 133 ± 2 kJ/mol
Barrier: 256 ± 2 kJ/mol

Reactant: CCCl.FB(F)F
Product: CC(Cl)B(F)F.F
Reaction energy: 141 ± 2 kJ/mol
Barrier: 272 ± 2 kJ/mol

Reactant: CCCl.FB(F)F
Product: CC(F)Cl.FBF
Reaction energy: 206 ± 2 kJ/mol
Barrier: 385 ± 2 kJ/mol

Reactant: CCCl.FB(F)F
Product: FBF.FCCCl
Reaction energy: 225 ± 2 kJ/mol
Barrier: 436 ± 3 kJ/mol

---

Reactant: CC1(C=N)N=N1.ONC1NN1F
Product: CC1([C]N)N=N1.ONC1NN1F
Reaction energy: 136 ± 4 kJ/mol
Barrier: 211 ± 4 kJ/mol

---

Reactant: CC1C=NC1.O=C1NN2CN12
Product: CC1C=[NH+]C1.[O-]C1=NN2CN12
Reaction energy: 75 ± 3 kJ/mol
Barrier: 81 ± 3 kJ/mol

Reactant: CC1C=NC1.O=C1NN2CN12
Product: CC1C=NC1.OC1=NN2CN12
Reaction energy: 67 ± 3 kJ/mol
Barrier: 84 ± 3 kJ/mol

Reactant: CC1C=NC1.O=C1NN2CN12
Product: CC1=CN(C2(O)NN3CN32)C1
Reaction energy: -2 ± 3 kJ/mol
Barrier: 167 ± 3 kJ/mol